Loss of chloromethane, calculated (electronic energies, gas phase; products apart; closed-shell steps only; ±0.6 kcal/mol)

(barrier, reaction energy; kcal/mol)
- CPC(O)(O)CCl → CCl.CPC(=O)O: 81.8, -1.8
- CC1(CCl)CCP1 → CC1=PCC1.CCl: 89.8, 22.2
- COC(Cl)(OC)C(C)(C)C → CCl.COC(OC)=C(C)C: 92.1, 26.8
- CS[Si](C)(CCl)C(C)C → C=[Si](SC)C(C)C.CCl: 92.2, 52.2
- CS[Si](C)(CCl)C(C)C → CCl.CS[Si](C)=C(C)C: 94.9, 52.0